Lowest calculated barriers found (gas phase, no zero-point energy; reactants and products apart; closed-shell steps only)

N#CS/N=C/SCCO
* N#CSCCO.N=C=S, ΔE = -8 ± 1 kcal/mol, barrier 35 ± 1 kcal/mol
* N#CSNC1OCCS1, ΔE = -9 ± 1 kcal/mol, barrier 45 ± 1 kcal/mol
* C=CO.N#CSNC=S, ΔE = +16 ± 1 kcal/mol, barrier 52 ± 1 kcal/mol
* N#CSN(C=S)CCO, ΔE = -2 ± 1 kcal/mol, barrier 58 ± 1 kcal/mol
* C=CS/C=N/SC#N.O, ΔE = +16 ± 1 kcal/mol, barrier 66 ± 1 kcal/mol


CC=C=C(C)ON
* C/C=C1\OC1(C)N, ΔE = -41 ± 1 kcal/mol, barrier 44 ± 2 kcal/mol
* CC#CCC.N=O, ΔE = +24 ± 2 kcal/mol, barrier 48 ± 1 kcal/mol


CCS/N=C/N.FC1=CON1Cl
* CCSN(C=N)C1(F)CON1Cl, ΔE = -36 ± 1 kcal/mol, barrier 43 ± 1 kcal/mol
* CCS/N=C/NC1(F)CON1Cl, ΔE = -37 ± 1 kcal/mol, barrier 52 ± 1 kcal/mol


CC(C)(Cl)CP.N#C/C=C/O
* CC(C)(Cl)CPC(O)CC#N, ΔE = -22 ± 1 kcal/mol, barrier 51 ± 2 kcal/mol


NC(N)C(=O)Br.OC(=S)OCS
* Br.NC(N)C(=O)OC(=S)OCS, ΔE = +7 ± 1 kcal/mol, barrier 40 ± 1 kcal/mol


CSCOC(=O)C(C)NS
* C/C=[NH+]/[S-].CSCOC=O, ΔE = +26 ± 1 kcal/mol, barrier 53 ± 1 kcal/mol
* CC1NSC1=O.CSCO, ΔE = +23 ± 1 kcal/mol, barrier 54 ± 1 kcal/mol
* CSCO/C(O)=C(\C)NS, ΔE = +24 ± 1 kcal/mol, barrier 84 ± 1 kcal/mol
* CC(NS)C(=O)CSCO, ΔE = +10 ± 1 kcal/mol, barrier 85 ± 1 kcal/mol


C/C=C\OC(O)PC
* CCC=O.CPC=O, ΔE = 0 ± 1 kcal/mol, barrier 32 ± 1 kcal/mol
* C/P=C/O.CCC=O, ΔE = +5 ± 1 kcal/mol, barrier 39 ± 1 kcal/mol
* C/C=C\O.CPC=O, ΔE = +8 ± 1 kcal/mol, barrier 46 ± 1 kcal/mol


CC(C)(/C=C/N)CN
* C=N.CC(C)=CCN, ΔE = +27 ± 1 kcal/mol, barrier 59 ± 1 kcal/mol
* CC1(C)CNC(N)C1, ΔE = -11 ± 1 kcal/mol, barrier 67 ± 1 kcal/mol
* CC(C)(CN)CC=N, ΔE = -1 ± 1 kcal/mol, barrier 69 ± 1 kcal/mol
* CC(C)(/[C-]=C/[NH3+])CN, ΔE = +70 ± 1 kcal/mol, barrier 74 ± 1 kcal/mol
* CC(C)(CN)C1CN1, ΔE = +14 ± 1 kcal/mol, barrier 80 ± 1 kcal/mol